Calculated reaction energies (gas phase, no zero-point energy; relative to the pair in contact; products in contact; from a machine-learned potential, ±0.6 kcal/mol)

C=[N+]([O-])O.[N-]=C=NCF

| product | reaction energy (kcal/mol) | kind |
|---|---|---|
| ON1C[N-]/C(=N/CF)O1 | -11.3 | [3+2] cycloaddition |
| C=[NH+][O-].[O-]N=C=NCF | 26.1 |  |